Calculated reactions, lowest barriers found (gas phase, electronic energies; relative to separate molecules; products apart, ions in contact; closed-shell steps only; machine-learned potential)

Reactant: CO/N=C/SN
Product: C#N.C[O-].[NH2+]=S
Reaction energy: 1.71 ± 0.09 eV
Barrier: 2.42 ± 0.09 eV

Reactant: CO/N=C/SN
Product: CC(N=O)SN
Reaction energy: 0.15 ± 0.02 eV
Barrier: 3.15 ± 0.09 eV

* * *

Reactant: NCOC(N)=O.SC1C=NO1
Product: N=C(OCN)O[C@H]1NO[C@@H]1S
Reaction energy: 0.59 ± 0.03 eV
Barrier: 1.45 ± 0.03 eV

* * *

Reactant: C#C[C@](C)(OC)[C@](C)(N)O
Product: C#CC(C)(OC)C(C)=O.N
Reaction energy: 0.42 ± 0.03 eV
Barrier: 1.84 ± 0.03 eV

Reactant: C#C[C@](C)(OC)[C@](C)(N)O
Product: C=C=C(C)C(C)(N)O.C=O
Reaction energy: 0.36 ± 0.03 eV
Barrier: 2.13 ± 0.03 eV

Reactant: C#C[C@](C)(OC)[C@](C)(N)O
Product: C#CC(C)(OC)C(C)=N.O
Reaction energy: 0.60 ± 0.03 eV
Barrier: 2.40 ± 0.03 eV

* * *

Reactant: CC#CC1C=C1CN
Product: CC=C=CC=C=CN
Reaction energy: -0.89 ± 0.02 eV
Barrier: 1.79 ± 0.03 eV

Reactant: CC#CC1C=C1CN
Product: C=C=C=CC(=C)CN
Reaction energy: -1.01 ± 0.02 eV
Barrier: 2.81 ± 0.02 eV

Reactant: CC#CC1C=C1CN
Product: C/C=C1/NCC2=CC21
Reaction energy: -0.26 ± 0.02 eV
Barrier: 3.09 ± 0.03 eV

Reactant: CC#CC1C=C1CN
Product: CC1=CC2C=C2CN1
Reaction energy: -0.88 ± 0.03 eV
Barrier: 3.86 ± 0.09 eV

* * *

Reactant: C1CC(CSCC2CC2)C1
Product: C=C.C=CCSCC1CC1
Reaction energy: 1.02 ± 0.03 eV
Barrier: 2.93 ± 0.09 eV

Reactant: C1CC(CSCC2CC2)C1
Product: C=CCCSCC1CCC1
Reaction energy: -0.20 ± 0.03 eV
Barrier: 3.04 ± 0.03 eV

Reactant: C1CC(CSCC2CC2)C1
Product: C/C=C/CSCC1CCC1
Reaction energy: -0.31 ± 0.03 eV
Barrier: 3.21 ± 0.09 eV

Reactant: C1CC(CSCC2CC2)C1
Product: CC/C=C/CSCC1CC1
Reaction energy: -0.24 ± 0.03 eV
Barrier: 3.38 ± 0.09 eV

* * *

Reactant: SCSCCl
Product: Cl.[CH2-][S+]1CS1
Reaction energy: 1.96 ± 0.02 eV
Barrier: 1.74 ± 0.02 eV

Reactant: SCSCCl
Product: C=S.SCCl
Reaction energy: 1.19 ± 0.02 eV
Barrier: 2.03 ± 0.02 eV

Reactant: SCSCCl
Product: C=[S+][CH-]S.Cl
Reaction energy: 2.00 ± 0.02 eV
Barrier: 2.26 ± 0.02 eV

Reactant: SCSCCl
Product: CS.S=CCl
Reaction energy: 0.90 ± 0.02 eV
Barrier: 3.01 ± 0.09 eV

Reactant: SCSCCl
Product: SSCCCl
Reaction energy: -0.33 ± 0.02 eV
Barrier: 3.69 ± 0.02 eV

* * *

Reactant: C=C(F)/C([SiH2]C)=C(/C)CO
Product: C[SiH2]C(=C(/C)F)/C(C)=C/O
Reaction energy: -0.38 ± 0.03 eV
Barrier: 1.48 ± 0.03 eV

Reactant: C=C(F)/C([SiH2]C)=C(/C)CO
Product: C[SiH2]C1=C(C)COC1(C)F
Reaction energy: -1.17 ± 0.03 eV
Barrier: 2.07 ± 0.03 eV

Reactant: C=C(F)/C([SiH2]C)=C(/C)CO
Product: C[SiH2]/C(=C(/C)F)C1(C)CO1
Reaction energy: 0.17 ± 0.03 eV
Barrier: 2.15 ± 0.03 eV

Reactant: C=C(F)/C([SiH2]C)=C(/C)CO
Product: C[SiH2][C@]1(/C(C)=C/O)C[C@@H]1F
Reaction energy: 0.23 ± 0.03 eV
Barrier: 2.70 ± 0.09 eV

Reactant: C=C(F)/C([SiH2]C)=C(/C)CO
Product: C=C=C([SiH2]C)/C(C)=C/O.F
Reaction energy: 0.69 ± 0.03 eV
Barrier: 2.75 ± 0.03 eV

Reactant: C=C(F)/C([SiH2]C)=C(/C)CO
Product: C[SiH2]C1=C(F)C[C@H](O)[C@@H]1C
Reaction energy: -0.88 ± 0.03 eV
Barrier: 2.86 ± 0.03 eV

Reactant: C=C(F)/C([SiH2]C)=C(/C)CO
Product: C#C/C([SiH2]C)=C(/C)CO.F
Reaction energy: 0.98 ± 0.03 eV
Barrier: 3.10 ± 0.03 eV

Reactant: C=C(F)/C([SiH2]C)=C(/C)CO
Product: C=C(F)/C(=C/C)[SiH2]C.C=O
Reaction energy: 0.75 ± 0.03 eV
Barrier: 3.29 ± 0.09 eV

* * *

Reactant: CO/N=C(\C)CC1CO1
Product: CO/N=C(\C)CC(C)=O
Reaction energy: -1.23 ± 0.03 eV
Barrier: 2.66 ± 0.09 eV

* * *

Reactant: COC(=O)CSC[N+](=O)[O-]
Product: COC(=O)CSCON=O
Reaction energy: 0.04 ± 0.03 eV
Barrier: 2.42 ± 0.03 eV

Reactant: COC(=O)CSC[N+](=O)[O-]
Product: COC(=O)CS/C=[N+](\[O-])O
Reaction energy: 0.52 ± 0.03 eV
Barrier: 2.67 ± 0.03 eV

Reactant: COC(=O)CSC[N+](=O)[O-]
Product: COC(=O)CS/C=[N+](/[O-])O
Reaction energy: 0.65 ± 0.03 eV
Barrier: 2.84 ± 0.03 eV

Reactant: COC(=O)CSC[N+](=O)[O-]
Product: COC1(ON=O)CSCO1
Reaction energy: 0.55 ± 0.03 eV
Barrier: 2.99 ± 0.03 eV

Reactant: COC(=O)CSC[N+](=O)[O-]
Product: C=S.COC(=O)CON=O
Reaction energy: 1.25 ± 0.03 eV
Barrier: 3.39 ± 0.03 eV

* * *

Reactant: CNC(C)(O)/C(C)=C(\O)SC
Product: CN.CSC(=O)/C(C)=C(/C)O
Reaction energy: -0.24 ± 0.03 eV
Barrier: 0.49 ± 0.03 eV

Reactant: CNC(C)(O)/C(C)=C(\O)SC
Product: CNC(C)(O)C(C)=C=O.CS
Reaction energy: 0.93 ± 0.03 eV
Barrier: 2.20 ± 0.03 eV

* * *

Reactant: COCC1=CC1CF
Product: C=C1CC1CF.C=O
Reaction energy: -0.20 ± 0.02 eV
Barrier: 1.94 ± 0.02 eV

Reactant: COCC1=CC1CF
Product: C=C1C=C1COC.F
Reaction energy: 0.62 ± 0.02 eV
Barrier: 3.25 ± 0.02 eV

* * *

Reactant: CC(=O)CSC[Si](C)(C)C
Product: C=C(C)O.C[Si](C)(C)C=S
Reaction energy: 1.55 ± 0.03 eV
Barrier: 1.91 ± 0.03 eV

Reactant: CC(=O)CSC[Si](C)(C)C
Product: CC1(C)CSC[Si](C)(C)O1
Reaction energy: -1.35 ± 0.03 eV
Barrier: 2.72 ± 0.03 eV

Reactant: CC(=O)CSC[Si](C)(C)C
Product: C=C(O)CSC[Si](C)(C)C
Reaction energy: 0.43 ± 0.03 eV
Barrier: 3.03 ± 0.03 eV

Reactant: CC(=O)CSC[Si](C)(C)C
Product: C=[S+]/C=C(/C)[O-].C[SiH](C)C
Reaction energy: 2.44 ± 0.03 eV
Barrier: 3.38 ± 0.03 eV

Reactant: CC(=O)CSC[Si](C)(C)C
Product: C.C[Si](C)(C)CSC=C=O
Reaction energy: 1.17 ± 0.03 eV
Barrier: 3.77 ± 0.03 eV

Reactant: CC(=O)CSC[Si](C)(C)C
Product: C=C=O.CSC[Si](C)(C)C
Reaction energy: 1.26 ± 0.03 eV
Barrier: 3.95 ± 0.03 eV